Calculated relative energies of isomers, eV (gas phase, no zero-point energy; best shapes found; ±0.03 eV)

C[C@H]1CN(C)[C@H](C)N(O)C1=O  0.00
C/N=C(\C)N(O)C(=O)C(C)C  0.16
C/C(=N\O)N(C)CC(C)C=O  0.80
C=CN(O)C(=O)C(C)CNC  0.82
CC1=C([O-])[NH+](O)C(C)N(C)C1  1.37

CCC/N=C(\C)C(=N)N  0.00
CCCN1NC(N)=C1C  2.06
CCC[N+]1=NC(N)[C-]1C  2.75
CCCN1[NH2+]C([NH-])=C1C  3.69